[1,5] shift of a group, calculated barrier and reaction energy (gas phase, electronic energies; closed-shell steps only; from a machine-learned potential)

(barrier, reaction energy; kJ/mol)
CC1=CCC(C=O)=C=C1>>CC1=CC#CCC1C=O  228 ± 2  83 ± 2
CC1=C(C)C(C)(S)C=N1>>CC1=NC(C)C(S)=C1C  176 ± 3  -30 ± 3
CN/C=C(\C=O)C(C)Cl>>CO/C=C(\C=N)C(C)Cl  340 ± 3  78 ± 3
C=C(/C=C\CC)OCOC>>C=C/C=C(\CC)OCOC  318 ± 2  -23 ± 2
CO/C=C\C(C)=C(/N)Cl>>C/C(=C/C=O)C(C)(N)Cl  216 ± 9  -78 ± 3
CC1C/C1=N/C#CO>>C=C1N=C=C(O)C1C  190 ± 9  -32 ± 9